Computed reactions, easiest found (gas phase, electronic energies; reactants and products apart; closed-shell steps only; machine-learned potential)

Reactant: CCCC(N)ON
Product: CCCC=N.[NH3+][O-]
Reaction energy: 1.89 ± 0.02 eV
Barrier: 1.62 ± 0.02 eV

Reactant: CCCC(N)ON
Product: CCCC=N.NO
Reaction energy: 0.83 ± 0.02 eV
Barrier: 2.34 ± 0.02 eV

Reactant: CCCC(N)ON
Product: CC/C=C/N.NO
Reaction energy: 0.91 ± 0.02 eV
Barrier: 2.65 ± 0.02 eV

Reactant: CCCC(N)ON
Product: CC[CH-]C([NH3+])ON
Reaction energy: 3.23 ± 0.02 eV
Barrier: 3.40 ± 0.02 eV

Reactant: CCCC(N)ON
Product: CC/C=C/ON.N
Reaction energy: 0.94 ± 0.02 eV
Barrier: 3.49 ± 0.02 eV

Reactant: C=C1CSCN1N
Product: CC1=[N+]([NH-])CSC1
Reaction energy: 0.41 ± 0.02 eV
Barrier: 1.76 ± 0.02 eV

Reactant: C=C1CSCN1N
Product: N[N+](C[S-])=C1CC1
Reaction energy: 2.26 ± 0.02 eV
Barrier: 3.03 ± 0.02 eV

Reactant: C=C1CSCN1N
Product: C=C(C)N(N)C=S
Reaction energy: 0.12 ± 0.02 eV
Barrier: 3.45 ± 0.02 eV

Reactant: C=C1CSCN1N
Product: C=C1CSN1CN
Reaction energy: 0.31 ± 0.02 eV
Barrier: 3.50 ± 0.02 eV

Reactant: C1=CSNOC1.C1=NCCCO1
Product: C1=N[C@H]([C@H]2CONSC2)OCC1
Reaction energy: -0.69 ± 0.04 eV
Barrier: 1.79 ± 0.04 eV

Reactant: C1=CSNOC1.C1=NCCCO1
Product: C1=N[C@H]([C@@H]2CCONS2)OCC1
Reaction energy: -0.87 ± 0.04 eV
Barrier: 1.81 ± 0.04 eV

Reactant: CSC(C)(C)C1=CP1C
Product: C=S.CC(C)=C1CP1C
Reaction energy: 0.85 ± 0.03 eV
Barrier: 1.76 ± 0.03 eV

Reactant: CSC(C)(C)C1=CP1C
Product: CPC#CC(C)(C)SC
Reaction energy: -0.06 ± 0.03 eV
Barrier: 2.33 ± 0.09 eV